Calculated reactions, lowest barriers found (electronic energies, gas phase; products apart; machine-learned potential, ±0.6 kcal/mol)

reaction, barrier, reaction energy (kcal/mol)
[N-]=[N+]=NC(=O)CC(=O)NCc1ccccc1 -> N#N.O=C=NCC(=O)NCc1ccccc1 | 26.9 | -52.5
CNC(=O)CP(C)(C)=O -> CN1C(=O)CP1(C)(C)O | 36.9 | +29.9
CNC(=O)CP(C)(C)=O -> C/N=C(\O)CP(C)(C)=O | 45.5 | +13.8
CNC(=O)CP(C)(C)=O -> C/N=C(/O)CP(C)(C)=O | 48.8 | +17.1
CNC(=O)CP(C)(C)=O -> CN/C(O)=C/P(C)(C)=O | 54.0 | +14.2
CNC(=O)CP(C)(C)=O -> CN/C(O)=C\P(C)(C)=O | 57.1 | +19.2
CNC(=O)CP(C)(C)=O -> C=P(C)(C)O.CN=C=O | 58.0 | +57.8
CNC(=O)CP(C)(C)=O -> C=P(C)(O)CC(=O)NC | 62.6 | +37.7